Easiest reactions found, calculated (gas phase, electronic energies; products apart; machine-learned potential, ±0.6 kcal/mol)

CCC1=NCC1=C(C)C

| product | barrier (kcal/mol) | reaction energy (kcal/mol) | kind |
|---|---|---|---|
| C=NC(=C=C(C)C)CC | 43.2 | 13.6 | ring opening |
| C=C=C(C)C.CCC#N | 84.7 | 11.7 | retro-[2+2] cycloaddition |
| CCC1=NC=C1C(C)C | 92.1 | 34.4 | [1,3] hydrogen shift |
| C/C=C1/N2CC12C(C)C | 98.8 | 32.3 |  |